Computed reactions, easiest found (gas phase, no zero-point energy; reactants and products apart; from a machine-learned potential, ±0.5 kcal/mol)

Start: C=CC(=C)OC.COC(=O)OC

| product | reaction energy (kcal/mol) | barrier (kcal/mol) | kind |
|---|---|---|---|
| COC1=CCOC(OC)(OC)C1 | -1.8 | 42.8 | [4+2] cycloaddition |
| C=C(OC)C1CC1.COC(=O)O | -2.2 | 76.3 |  |